Calculated reaction energies (electronic energies, gas phase; reactants and products apart; from a machine-learned potential)

O=CC(=O)C=O.OCC(S)CO

| product | reaction energy (kcal/mol) |
|---|---|
| O=CC(O)(C=O)OCC(S)CO | -16.6 ± 0.8 |


CC1=NOC1Br.CN(N)C=C=S

| product | reaction energy (kcal/mol) |
|---|---|
| CC1=[N+](/C([S-])=C\N(C)N)OC1Br | -0.6 ± 2.2 |
| CN(C=C=S)N[C@]1(C)NO[C@H]1Br | -14.8 ± 0.8 |


CO/C(C)=N/N.NC1=CNS1

| product | reaction energy (kcal/mol) |
|---|---|
| CO[C@](C)(NN)[C@@H]1NSC1=N | -15.7 ± 0.8 |


C[C@H]1[C@H]2CS[C@@H]12

| product | reaction energy (kcal/mol) |
|---|---|
| C=CC(C)C=S | -8.1 ± 0.4 |


C=CC(C)/C=N/CO

| product | reaction energy (kcal/mol) |
|---|---|
| C=CC(C)C=N.C=O | 18.1 ± 0.6 |
| C[C@H]1C(/N=C\O)[C@@H]1C | -3.9 ± 0.6 |
| C[C@H]1C(/N=C/O)[C@@H]1C | -6.9 ± 0.6 |
| C=C/C(C)=C/NCO | -4.9 ± 0.6 |
| C=C/C(C)=C\NCO | -4.0 ± 0.6 |


O=C1BPC=NC1=O

| product | reaction energy (kcal/mol) |
|---|---|
| O=C1[BH2-]PC#[N+]C1=O | 15.2 ± 0.6 |
| O=C1BP=CN=C1O | 0.1 ± 0.6 |
| O=C1BPC=N1.[C-]#[O+] | -1.8 ± 0.6 |


C=CC(Cl)(CC)OCN

| product | reaction energy (kcal/mol) |
|---|---|
| CC/C(=C\CCl)OCN | -1.4 ± 0.6 |
| C=C=C(CC)OCN.Cl | 30.0 ± 0.6 |
| CC[C@]1(Cl)OCN[C@@H]1C | -16.4 ± 0.7 |
| CC[C@]1(Cl)OCN[C@H]1C | -17.2 ± 0.7 |
| C=C=C(Cl)CC.NCO | 32.0 ± 0.6 |


CC(=O)C/C(C)=[O+]\[B-](F)(F)F

| product | reaction energy (kcal/mol) |
|---|---|
| CC(=O)CC(C)(F)OB(F)F | 10.6 ± 0.8 |
| CC(=O)/C=C(\C)OB(F)F.F | 28.1 ± 0.8 |